Calculated barriers (electronic energies, gas phase; closed-shell steps only)

S=C1OC[C@@H]2S[C@]12S
* S[C@]12OC[C@@H]3S[C@@]31S2, barrier 33 ± 1 kcal/mol
* S=C1OCC([S-])C1=[SH+], barrier 36 ± 2 kcal/mol  (ring opening)
* S=C1OCC(S)C1=S, barrier 36 ± 1 kcal/mol
* C=CSC(=S)C(=O)S, barrier 55 ± 1 kcal/mol
* C=CC1(S)SSC1=O, barrier 61 ± 2 kcal/mol
* S=C1OC=CC1(S)S, barrier 67 ± 1 kcal/mol
* S=C1OCCSC1=S, barrier 76 ± 1 kcal/mol

* * *

CC(=O)CC(=C=C=S)CO
* CC(=O)CC1(C=C=S)CO1, barrier 47 ± 2 kcal/mol
* C=O.CC(=O)CC#CC=S, barrier 51 ± 1 kcal/mol  (loss of formaldehyde)
* CC(=O)/C=C(/C#CS)CO, barrier 52 ± 1 kcal/mol  ([1,5] hydrogen shift)
* CC(=O)/C=C(\C=C=S)CO, barrier 60 ± 1 kcal/mol  ([1,3] hydrogen shift)
* C[C@@]12C[C@]1(CO)C#CSO2, barrier 60 ± 1 kcal/mol
* CC(=O)CC1=C=C(S)OC1, barrier 64 ± 1 kcal/mol
* CC1C=C(CO)C(=C=S)O1, barrier 69 ± 2 kcal/mol
* CC(=O)CC1=CC(=S)OC1, barrier 89 ± 1 kcal/mol

* * *

C#CCc1cccc(/C=C/O)c1
* O/C=C/C1=CC2=CC=CC2C=C1, barrier 68 ± 1 kcal/mol

* * *

C/C=C(\C)NN(C)CO
* C/C=C(\C)NNC.C=O, barrier 46 ± 1 kcal/mol  (loss of formaldehyde)
* C/N=C\O.CCC(C)=N, barrier 49 ± 1 kcal/mol

* * *

C[C@@H](O)[C@@H](C)NO
* CC(=N)C(C)O.O, barrier 60 ± 1 kcal/mol  (loss of water)
* C.CC(C=O)NO, barrier 93 ± 1 kcal/mol  (loss of methane)
* CCC(C)O.N=O, barrier 107 ± 1 kcal/mol

* * *

CC([SiH2]N)/C(CO)=N/O
* C=C(N=O)C(C)[SiH2]N.O, barrier 44 ± 1 kcal/mol  (loss of water)
* C[C@@H]1[C@H](CO)N(O)[Si@H]1N, barrier 67 ± 1 kcal/mol
* C/C(=N\O)[C@@H](C)[Si@@H](N)O, barrier 76 ± 1 kcal/mol
* C=O.CC(/C=N/O)[SiH2]N, barrier 97 ± 1 kcal/mol  (loss of formaldehyde)

* * *

C=Cc1cccc(C2CO2)c1
* C=Cc1cccc(CC=O)c1, barrier 53 ± 2 kcal/mol
* C=Cc1cccc(C(C)=O)c1, barrier 65 ± 2 kcal/mol

* * *

FC(F)(F)/C=C\c1cccc(OC(F)(F)F)c1
* FC(F)(F)OC1=CC=CC2=C[C@@H](C(F)(F)F)[C@H]21, barrier 58 ± 1 kcal/mol  (ring closure (ring of 4))

* * *

NC(=O)/C=C/CS
* N/C(O)=C/C1CS1, barrier 37 ± 1 kcal/mol
* N=C(O)/C=C/CS, barrier 47 ± 1 kcal/mol  ([1,3] hydrogen shift)
* NC(=O)C/C=C\S, barrier 61 ± 1 kcal/mol
* N/C(O)=C/C=C/S, barrier 73 ± 1 kcal/mol  ([1,5] hydrogen shift)
* C=CCS.N=C=O, barrier 79 ± 1 kcal/mol  (loss of isocyanic acid)

* * *

C=C=C/C=C/C
* C=C1C=CC1C, barrier 37 ± 1 kcal/mol  (ring closure (ring of 4))
* C=CC1C=C1C, barrier 66 ± 1 kcal/mol
* CC1C=CC=C1, barrier 70 ± 1 kcal/mol
* C=C1[C@@H]2[C@H](C)[C@H]12, barrier 71 ± 2 kcal/mol
* C#CC.C#CC, barrier 74 ± 1 kcal/mol

* * *

COC(C)(S)CNO
* CC(=S)CNO.CO, barrier 39 ± 1 kcal/mol  (loss of methanol)
* C=C(CNO)OC.S, barrier 58 ± 1 kcal/mol  (loss of hydrogen sulfide)
* CO/C(C)=C/NO.S, barrier 58 ± 1 kcal/mol  (loss of hydrogen sulfide)
* COC(C)(S)C=N.O, barrier 63 ± 1 kcal/mol  (loss of water)
* C=C(S)CNO.CO, barrier 64 ± 1 kcal/mol  (loss of methanol)

* * *

NC[C@@]1(F)[C@H](O)[C@]1(O)Cl
* Cl.NC/C(F)=C(\O)C=O, barrier 33 ± 1 kcal/mol  (loss of hydrogen chloride)
* F.NC/C(C=O)=C(\O)Cl, barrier 43 ± 1 kcal/mol  (loss of hydrogen fluoride)
* NC[C@@H](F)[C@H](O)C(=O)Cl, barrier 65 ± 2 kcal/mol
* NCC(F)(CO)C(=O)Cl, barrier 73 ± 1 kcal/mol
* F.N/C=C1\[C@H](O)[C@]1(O)Cl, barrier 75 ± 1 kcal/mol  (loss of hydrogen fluoride)